Easiest reactions found, calculated (gas phase, electronic energies; products apart; closed-shell steps only; machine-learned potential)

**N#CCCCC1CC1**
→ C=CCCCCC#N: barrier 3.11 ± 0.09 eV   energy change -0.24 ± 0.02 eV
→ C=C=N.C=CC1CC1: barrier 3.16 ± 0.03 eV   energy change 2.17 ± 0.02 eV
→ CC/C=C/CCC#N: barrier 3.42 ± 0.09 eV   energy change -0.31 ± 0.02 eV
→ N=C=CCCC1CC1: barrier 4.07 ± 0.02 eV   energy change 1.20 ± 0.02 eV
→ C/C=C/CCCC#N: barrier 4.49 ± 0.02 eV   energy change -0.33 ± 0.02 eV
→ N=C1CCC1C1CC1: barrier 4.53 ± 0.03 eV   energy change 0.93 ± 0.02 eV


**N#CCCCCF**
→ C=CCCC#N.F: barrier 2.72 ± 0.02 eV   energy change 0.59 ± 0.02 eV
→ C=C=N.C=CCF: barrier 3.15 ± 0.02 eV   energy change 2.28 ± 0.02 eV
→ FC1=NCCCC1: barrier 3.89 ± 0.02 eV   energy change -0.20 ± 0.02 eV
→ N=C=CCCCF: barrier 4.08 ± 0.02 eV   energy change 1.19 ± 0.02 eV
→ N=C1CCCC1F: barrier 4.23 ± 0.02 eV   energy change 0.09 ± 0.02 eV
→ N=C1CCC1CF: barrier 4.53 ± 0.02 eV   energy change 0.97 ± 0.02 eV